Computed reactant, transition state and product (gas phase, no zero-point energy; ±0.6 kcal/mol)

C[C@@H]1POCO[C@@]1(C)CO → C=C(CO)C(C)POCO

23
reactant, positions in Å
C 0.2 -1.7 1.3
C 0.6 -0.3 0.9
P 0.2 0.8 2.3
O 0.4 2.3 1.6
C -0.1 2.4 0.3
O 0.5 1.6 -0.7
C 0.2 0.1 -0.5
C -1.3 -0.1 -0.8
C 1.0 -0.4 -1.6
O 0.9 -1.8 -1.8
H 0.5 -2.5 0.6
H 0.6 -2.0 2.3
H -0.9 -1.8 1.3
H 1.7 -0.3 0.9
H -1.2 0.7 2.1
H 0.1 3.4 -0.1
H -1.2 2.3 0.3
H -1.6 0.4 -1.7
H -2.0 0.2 0.0
H -1.5 -1.2 -0.9
H 2.1 -0.3 -1.4
H 0.8 0.1 -2.5
H 0.1 -2.0 -2.3

23
transition state, 62 kcal/mol above the reactant
C -0.2 -1.7 1.7
C 0.5 -0.6 0.9
P 0.1 0.9 2.0
O 0.5 2.3 1.2
C -0.2 2.7 -0.0
O -0.3 1.7 -0.9
C 0.1 -0.5 -0.5
C -1.2 -0.6 -1.0
C 1.2 -0.4 -1.5
O 1.8 -1.7 -1.7
H -0.0 -2.7 1.2
H 0.2 -1.8 2.7
H -1.3 -1.6 1.7
H 1.6 -0.7 1.0
H -1.3 0.9 1.6
H 0.5 3.5 -0.4
H -1.1 3.1 0.4
H -1.3 0.6 -0.9
H -2.0 -1.0 -0.3
H -1.4 -0.9 -2.0
H 2.0 0.3 -1.1
H 0.8 0.0 -2.5
H 1.2 -2.2 -2.2

23
product, +14 kcal/mol relative to the reactant
C -0.4 -1.8 1.7
C 0.4 -0.7 0.9
P 0.2 0.9 1.8
O 0.7 2.1 0.9
C -0.1 2.8 0.0
O -0.3 2.3 -1.2
C 0.0 -0.7 -0.6
C -1.2 -0.9 -1.0
C 1.2 -0.5 -1.5
O 2.1 -1.5 -1.4
H -0.3 -2.8 1.3
H -0.1 -1.8 2.7
H -1.5 -1.5 1.7
H 1.4 -1.0 1.0
H -1.2 1.0 1.6
H 0.3 3.8 -0.1
H -1.1 2.9 0.5
H -0.8 1.5 -1.2
H -2.1 -1.1 -0.4
H -1.4 -0.9 -2.1
H 1.7 0.4 -1.2
H 0.8 -0.3 -2.5
H 1.7 -2.3 -1.7

Changing bonds at start, saddle and product (Å; atoms numbered as listed): O6-C7 1.44, 2.31, 3.07; C8-H18 1.09, 1.23, 2.40; O6-H18 2.59, 1.46, 0.96


FC[Si]1(OBr)CCC1 → FC[Si]1(Br)CCCO1

16
reactant, positions in Å
F 2.8 0.5 -0.2
C 1.8 1.0 0.7
Si 0.1 0.6 0.0
O -0.6 2.0 -0.5
Br 0.3 2.8 -1.9
C -0.1 -0.9 -1.1
C -1.3 -1.2 -0.2
C -1.1 -0.3 1.0
H 2.0 0.5 1.7
H 2.0 2.1 0.8
H -0.2 -0.8 -2.2
H 0.7 -1.6 -0.9
H -2.2 -0.9 -0.8
H -1.4 -2.3 -0.0
H -0.7 -0.9 1.8
H -2.0 0.2 1.4

16
transition state, 32 kcal/mol above the reactant
F 2.9 0.4 -0.1
C 1.9 0.9 0.7
Si 0.2 0.7 -0.2
O -0.9 1.8 -0.2
Br 0.4 2.7 -1.8
C -0.1 -0.9 -1.1
C -1.3 -1.2 -0.3
C -1.2 -0.3 1.0
H 1.9 0.4 1.7
H 2.1 2.0 0.9
H -0.2 -0.8 -2.2
H 0.7 -1.6 -0.9
H -2.2 -0.9 -0.8
H -1.4 -2.2 0.0
H -0.6 -0.6 1.8
H -2.1 0.2 1.3

16
product, -74 kcal/mol relative to the reactant
F 3.2 0.7 -0.4
C 2.2 1.0 0.5
Si 0.5 0.8 -0.3
O -0.6 1.0 0.8
Br 0.3 2.2 -1.9
C 0.0 -0.9 -0.8
C -1.5 -0.9 -0.4
C -1.6 -0.1 0.9
H 2.3 0.4 1.4
H 2.3 2.1 0.8
H 0.2 -1.2 -1.9
H 0.5 -1.7 -0.2
H -2.0 -0.4 -1.2
H -1.9 -1.9 -0.3
H -1.3 -0.7 1.7
H -2.6 0.3 1.0

Bond lengths, start to saddle to product (Å; atoms in order): Si3-C8 1.86, 2.10, 2.55; O4-Br5 1.83, 2.26, 3.20; Si3-Br5 2.92, 2.60, 2.21; O4-C8 2.85, 2.41, 1.44